Isomers, calculated energies in kcal/mol (gas phase, no zero-point energy; best shapes found; from a machine-learned potential, ±0.4 kcal/mol)

| isomer | energy |
|---|---|
| CC1=C[C@@H]2CC[C@H]1[C@@H]2C | 0.0 |
| C=C[C@@H]1CCC=C[C@H]1C | 6.6 |
| C=C[C@H]1CC(C)=C[C@@H]1C | 7.1 |
| C[C@H]1[C@H]2CC[C@@H]3[C@H]2C[C@H]13 | 8.7 |
| C=C[C@H]1[C@H](C)C=C[C@@H]1C | 9.0 |